Computed reactions and their energies (gas phase, electronic energies; products apart; closed-shell steps only)

Reactions of C[C@@H]1CCOC[C@]1(F)N(C)Cl

| product | reaction energy (kcal/mol) |
|---|---|
| CC1CCOC=C1N(C)Cl.F | 12.6 ± 0.8 |
| C=N[C@@]1(F)COCC[C@H]1C.Cl | -12.7 ± 0.8 |
| CC1=C(N(C)Cl)COCC1.F | 16.5 ± 0.8 |
| CC1CCOC=C1F.CNCl | 24.0 ± 0.8 |


Reactions of CS(=O)(=O)CC(=O)CB(O)O

| product | reaction energy (kcal/mol) |
|---|---|
| C=C(O)CS(C)(=O)=O.O=BO | 34.7 ± 0.8 |
| CS(=O)(O)=CC(=O)CB(O)O | 35.5 ± 0.8 |
| CS(=O)(=O)/C=C(\O)CB(O)O | 3.1 ± 0.8 |
| CS(=O)(=O)C/C(O)=C/B(O)O | 0.7 ± 0.8 |
| C=S(=O)(O)CC(=O)CB(O)O | 42.1 ± 0.8 |
| C=S(C)(=O)O.O=C=CB(O)O | 62.9 ± 0.8 |


Reactions of C#C[C@@H]1[C@H](CC)O[C@@H]1F

| product | reaction energy (kcal/mol) |
|---|---|
| C=C=CC(F)O/C=C/C | 1.8 ± 0.6 |
| C#C/C=C\CC.O=CF | -1.8 ± 0.6 |
| C#C/C=C\F.CCC=O | 13.6 ± 0.6 |


Reactions of O=C(COO)CC1CC1

| product | reaction energy (kcal/mol) |
|---|---|
| C=O.O=C(O)CC1CC1 | -59.6 ± 0.4 |
| OC1(CC2CC2)COO1 | 8.6 ± 0.4 |
| CC1CC1.O=C=COO | 36.0 ± 0.4 |


Reactions of CS(=O)CC(=O)Cc1ccc(N)cc1

| product | reaction energy (kcal/mol) |
|---|---|
| [CH2-][S+]1CC(O)(Cc2ccc(N)cc2)O1 | 29.6 ± 1.0 |
| Nc1ccc(C=C=O)cc1.[CH2-][S+](C)O | 55.7 ± 1.0 |